Loss of ethane, calculated (gas phase, electronic energies; products apart; closed-shell steps only; from a machine-learned potential, ±0.6 kcal/mol)

barrier, reaction energy in kcal/mol
CCNC(CC)CC(=O)O>>CC.CC/N=C\CC(=O)O  104.7  19.7
CCC(C)/C(C)=C\N>>C/C=C(\C)C=N.CC  67.5  15.9
CCC(O)(S)CCC=O>>CC.O=CCCC(O)=S  80.2  9.0
CCC(O)C=C=C=N>>CC.N=C=C=CC=O  92.4  13.9
C=COC(N)CC>>C=COC=N.CC  106.2  15.4
CC[C@](C)(O)[C@@](C)(F)PO>>CC.CC(=O)C(C)(F)PO  86.7  10.2
CCOC(F)N=C(C)C>>CC.CC(C)=NC(=O)F  100.2  -9.3
CCC(O)(F)CN>>CC.NCC(=O)F  90.3  9.8
CC[C@H]1N[C@@H](C)CC(=O)[C@@H]1C>>CC.C[C@H]1CC(=O)[C@H](C)C=N1  110.9  19.2
CC[C@](C)(N)[C@H](N)F>>CC.CC(=N)C(N)F  101.4  17.5